Computed barriers for different R in [R]c1ccn[nH]1 ([1,3] shift of a group) (gas phase, no zero-point energy; closed-shell steps only; lowest routes found; machine-learned potential, ±5 kJ/mol)

R = mercapto: Sc1ccn[nH]1 → N=C(S)C1C=N1

barrier relative to R = H, reaction energy (kJ/mol)
mercapto: -7, +169
H: 0, +193
methyl: 0, +185
dimethylphosphino: +13, +197
silyl: +19, +214
dihydroxyboryl: +33, +203
(R = H: 332 kJ/mol)